Easiest reactions found, calculated (electronic energies, gas phase; products apart; closed-shell steps only; from a machine-learned potential)

reaction, barrier, reaction energy (eV)
C=C=NC1=COC=CO1>>C=C1N=C2OC=COC12  1.46 ± 0.03  0.01 ± 0.03
C=C=NC1=COC=CO1>>C#C/N=C1\COC=CO1  2.41 ± 0.03  0.16 ± 0.03
C=C=NC1=COC=CO1>>C#C.C=C=NC(=O)C=O  2.88 ± 0.03  0.98 ± 0.03
C=C=NC1=COC=CO1>>C#CN=C=CO/C=C\O  3.09 ± 0.03  1.74 ± 0.03
C=C=NC1=COC=CO1>>C=C=[N+]=C=CO/C=C\[O-]  3.18 ± 0.09  2.87 ± 0.09
CCPN>>C=C.NP  2.65 ± 0.01  1.35 ± 0.01
CCPN>>CCP=N.[H][H]  3.71 ± 0.01  1.52 ± 0.01
CCPN>>CC.N=P  3.93 ± 0.01  1.37 ± 0.01
C=CC(F)(Cl)ON>>NO/C(F)=C\CCl  1.59 ± 0.02  0.14 ± 0.02
C=CC(F)(Cl)ON>>C=C=C(F)ON.Cl  2.08 ± 0.02  1.72 ± 0.02
C=CC(F)(Cl)ON>>FC1(Cl)[CH-]C[NH2+]O1  2.17 ± 0.02  2.13 ± 0.02
C=CC(F)(Cl)ON>>C/C=C(/F)Cl.N=O  2.30 ± 0.02  1.37 ± 0.02
C=CC(F)(Cl)ON>>C/C=C(\F)Cl.N=O  2.31 ± 0.02  1.37 ± 0.02
C=CC(F)(Cl)ON>>FC1(Cl)CCNO1  4.04 ± 0.02  -0.65 ± 0.02